Addition, calculated barrier (gas phase, electronic energies; relative to separate molecules; machine-learned potential)

barrier in eV
C=CC(=C)OC.N=CCN | C=CC(CN/C=C\N)OC | 2.22 ± 0.03
C=P.CC#CC=N | CC#C/C=N\PC | 1.12 ± 0.02
C=N.OO | NCOO | 1.42 ± 0.01
BO.CC(=O)C=N | BOC(C)(O)C=N | 1.74 ± 0.02
C=C(F)N=O.C[C@@]1(O)O[C@H]1Cl | C[C@@]1(OC/C(F)=N\O)O[C@H]1Cl | 1.22 ± 0.03
BO.C=N | BOCN | 1.49 ± 0.01